Addition, calculated (gas phase, electronic energies; relative to separate molecules; closed-shell steps only; from a machine-learned potential)

(reaction energy; kcal/mol)
C=C/C=C/OC.OCCl>>C=CCC(OC)OCCl  -15.3 ± 0.6
C#[N+][O-].SCCl>>[CH]N(O)SCCl  23.2 ± 0.4
C=C(O)C#CN.CC=C=CC>>C=C(C#CN)OC(C)/C=C\C  -26.0 ± 0.8
C=CCCCl.Oc1ccccc1>>OC1=CCC=CC1/C=C\CCCl  9.2 ± 0.8
C=C(Cl)OCO.OCN1CC1S>>OCO[C@@H](Cl)C[C@H]1[C@H](S)N1CO  -31.7 ± 0.8
C1=CCC=C1.ClCCl>>ClC(Cl)C1C=CCC1  -23.2 ± 0.6
C=CC(=C)OC.O=C(O)CCl>>C=CC(CO/C(O)=C/Cl)OC  17.4 ± 0.8
C#[N+][O-].COCCCl>>COCC(Cl)/C=N\O  -32.5 ± 0.6
CC(=O)NCCl.Oc1ccccc1>>CC(=O)N(CCl)C1C=CC(O)=CC1  16.8 ± 0.9
C#[N+][O-].FCCl>>O/N=C\C(F)Cl  -32.4 ± 0.4